Lowest calculated barriers found (gas phase, no zero-point energy; reactants and products apart; ±3 kJ/mol)

Reactions of CC(=O)OCC#N.CS
→ CSC(C)(O)OCC#N: reaction energy 12 kJ/mol, Ea = 177 kJ/mol  (addition)
→ CSC(C)=O.N#CCO: reaction energy 14 kJ/mol, Ea = 193 kJ/mol
→ CSC(=N)COC(C)=O: reaction energy -60 kJ/mol, Ea = 199 kJ/mol  (addition)
→ CSC1(C)OCC(=N)O1: reaction energy -20 kJ/mol, Ea = 243 kJ/mol
→ CC(=O)CS.N#CCO: reaction energy 47 kJ/mol, Ea = 305 kJ/mol